Calculated reactions, lowest barriers found (electronic energies, gas phase; products apart; closed-shell steps only; from a machine-learned potential, ±0.7 kcal/mol)

CN(CO)CC(N)(N)CN

| product | reaction energy (kcal/mol) | barrier (kcal/mol) | kind |
|---|---|---|---|
| C=O.CNCC(N)(N)CN | 20 | 45 | loss of formaldehyde |
| CN(CO)CC(=N)CN.N | 12 | 56 | loss of ammonia |
| N=C(N)CN.[CH2-][NH+](C)CO | 69 | 68 |  |
| CN(/C=C(\N)CN)CO.N | 16 | 70 | loss of ammonia |
| CN(CO)C/C(N)=C/N.N | 13 | 72 | loss of ammonia |
| CNCC(N)(N)CNCO | 3 | 96 |  |

C=C=C1CSC(=O)O1

| product | reaction energy (kcal/mol) | barrier (kcal/mol) | kind |
|---|---|---|---|
| C=C1CC1=O.O=C=S | 21 | 57 |  |
| C=C=C1CS1.O=C=O | 7 | 61 | loss of carbon dioxide |
| C=C1C(=O)CSC1=O | -27 | 68 | [1,3] shift of a group |
| O=C1OCC#CCS1 | 34 | 69 | [1,3] shift of a group |